Computed activation energies (electronic energies, gas phase; closed-shell steps only; machine-learned potential)

C[C@H]1[C@@H](F)CCC1(C)C

| product | barrier (kcal/mol) | kind |
|---|---|---|
| CC1C=CCC1(C)C.F | 60 ± 1 | loss of hydrogen fluoride |
| C=C(C)CCC(F)CC | 104 ± 1 |  |

* * *

CC/C=C(\C)C(C)C(C)=S

| product | barrier (kcal/mol) | kind |
|---|---|---|
| CC[C@H]1S[C@@H](C)C(C)=C1C | 52 ± 1 |  |
| C=C1[C@H](C)[C@H](C)S[C@H]1CC | 57 ± 2 |  |
| CC[C@H]1SC(C)=C(C)[C@H]1C | 63 ± 1 |  |
| C=C1S[C@H](CC)[C@@H](C)[C@@H]1C | 63 ± 1 |  |
| C.C=CC(=C)C(C)C(C)=S | 79 ± 2 | loss of methane |